Addition: 25 computed examples (gas phase, no zero-point energy; relative to separate molecules; closed-shell steps only; ±4 kJ/mol)

(reaction energy, barrier; kJ/mol)
- CC#C/C=C\N.FCOPS → C/C(=C\C=C/N)SPOCF: -141, 195
- C=C(O)P(C)Cl.C=C(S)/C=N/S → CP(Cl)C(C)(O)CC(=S)/C=N/S: -106, 120
- C#CCCN=N.C=C1N[SiH]1C → C[SiH]1N=C1C/C=C/CCN=N: -176, 114
- C/C=C\C(N)=O.FC[C@@H]1[C@H]2CN12 → C[C@@H](/C=C(/N)O)[C@H]1[C@@H]2[C@@H](CF)N21: -32, 242
- CCO/C=N/C.O=C1NN=C1F → C=N[C@@H](OCC)N1NC(=O)[C@@H]1F: -72, 130
- C=C=C(S)C=C.COB1C=C1C → C#C[C@@](S)(C=C)[C@]1(C)CB1OC: -37, 176
- C=C([SiH3])CO.NNC(N)C=O → C=C(CO)[SiH2]OCC(N)NN: -178, 135
- C=C(F)C#CC.CC1BCCC1 → C=C(F)/C(=C/C)B1CCCC1C: -203, 124
- N/C(=C\Cl)CS.NO/C(F)=C\O → N=C(CS)[C@@H](Cl)[C@H](O)[C@H](F)ON: -122, 171
- C=C(C)N(C)P1NS1.FPC1=NSS1 → CN(P1NS1)C(C)(C)P(F)C1=NSS1: -99, 146
- C#CC#CCN.C/C=C(\O)NO → C#CC(=C=CN)C(O)(CC)NO: -96, 152
- C=C1CN=C1C.O=C1CC(F)C1 → CC1=NC=C1C[C@]1(O)C[C@@H](F)C1: +71, 219
- CC1(O)CC=N1.CNC=C=NN → CN(C=C=NN)[C@@H]1C[C@](C)(O)N1: -101, 148
- C1=NCCO1.O=C=NC(F)Br → [O-]/C(=N\C(F)Br)[N+]1=COCC1: -8, 23
- C#CN1NS1.FC1C=NOC1 → C=C(N1C=C(F)CO1)N1NS1: -110, 184
- NC1=C(F)CO1.O=C1CC(=O)S1 → N=C1OC[C@@]1(F)[C@]1(O)CC(=O)S1: -135, 30
- CC(=O)CN1NS1.NC(Cl)C(=O)O → C[C@@](O)(CN1NS1)OC(=O)[C@@H](N)Cl: -39, 38
- C=C(CS)NO.O=C(Br)/C=C/S → O=C(Br)C(CS)C/C(CS)=N/O: -140, 118
- C=C(C=O)NC.C[C@@H]1[C@@H](C)N1N → CN[C@@H](C=O)CNN1[C@H](C)[C@H]1C: -39, 211
- CNCBr.O=C(Br)NON1OO1 → CN(CBr)C(O)(Br)NON1OO1: -17, 170
- CC(Cl)=C1CC1.FC1C=CO1 → C=C(Cl)C1([C@@H]2C[C@@H](F)O2)CC1: -197, 114
- CNC#CPC.C[C@]12C[C@H](S1)S2 → CN[C][C@@H](C[C@]12C[C@H](S1)S2)PC: -13, 226
- CC1(O)CC=N1.CNC=C=NN → C/N=C\C(=N\N)[C@@H]1C[C@@](C)(O)N1: -177, 117
- C=C1CN=C1C.O=C1CC(F)C1 → CC1=NC=C1C[C@]1(O)C[C@H](F)C1: +71, 215
- C=CB(N)CC.P[C@@H]1C[C@@]12CO2 → CCB(N)CC[C@H]1O[C@]12C[C@H]2P: -119, 342